Isomers, calculated energies in kJ/mol (gas phase, no zero-point energy; best shapes found)

isomer,energy
C=[O+]/C=C\C(C)C,0
CC(C)CC1=[O+]C1,8 ± 1
CC(C)[CH+]C1CO1,56 ± 1

---

isomer,energy
C=NO[SiH]1CO1,0
O/N=C\[SiH]1CO1,87 ± 2
O=NC[SiH]1CO1,148 ± 2
C=[SiH]OCN=O,161 ± 2

---

isomer,energy
C[C@H]1CN(CN)[C@]2(C)S[C@]12C,0
CC1=C(C)C(C)(S)N(CN)C1,18 ± 3
C/C=C(\C)CN(CN)C(C)=S,25 ± 3
C[C@@H]1[C@]2(C)CN(CN)[C@@]1(C)S2,46 ± 3
CC1=C(C)C(C)([S-])[NH+](CN)C1,79 ± 3
C=C=C(C)CN(CN)C(C)S,171 ± 3

---

isomer,energy
CCC(N)(N)C(C)=P,0
C=C(P)C(N)(N)CC,9 ± 2
CC[C@]1(N)N[C@@]1(C)P,43 ± 2

---

isomer,energy
NC(=O)C(=O)C1(F)CS1,0
NC(=O)C(=O)/C(F)=C\S,2 ± 3
NC(=O)C(=O)C(=S)CF,5 ± 3
NC(=O)C(=O)C(F)C=S,9 ± 3
NC(=O)C1(O)SC=C1F,36 ± 3
N=C(O)C(=O)C1(F)CS1,53 ± 3
C=[S+]/C(F)=C(\[O-])C(N)=O,134 ± 3
O=C1N[C@]1(O)[C@]1(F)CS1,161 ± 3
N=C1O[C@]1(O)[C@@]1(F)CS1,177 ± 3

---

isomer,energy
O=C1CCCC(Cl)=C1F,0
O=C(Cl)C(F)=C1CCC1,92 ± 3
O=C=C(F)C1(Cl)CCC1,178 ± 3
OC1=C(F)[C@@]2(Cl)C[C@@H]1C2,189 ± 3